Calculated barriers (gas phase, electronic energies; relative to separate molecules; closed-shell steps only; from a machine-learned potential)

CC[C:1](C)(C(N)(C[SiH3])[NH2:3])[Br:2] → CC[C@@:1]1(C)[C@](N)(C[SiH3])[NH2+:3]1.[Br-:2] (loss of bromide): broken C1-Br2; formed C1-N3; Ea = 35.7 ± 0.7 kcal/mol

CC[C:1](C(N)(N)C[SiH3])([CH3:2])[Br:3] → CC[C:1](C(N)(N)C[SiH3])=[CH2:2].[BrH:3] (loss of hydrogen bromide): broken C1-Br3, C2-H4; formed Br3-H4; Ea = 41.7 ± 0.7 kcal/mol

CCC(C)(Br)[C:1](C[SiH3])([NH2:2])[NH2:3] → CCC(C)(Br)[C:1](C[SiH3])=[NH:2].[NH3:3] (loss of ammonia): broken C1-N3, N2-H4; formed N3-H4; Ea = 53.8 ± 0.7 kcal/mol

CC[C:1](C)(Br)[C:2](N)(C[SiH3])[NH2:3] → CC[CH:1](C)Br.N[C:2](C[SiH3])=[NH:3] (fragmentation): broken C1-C2, N3-H4; formed C1-H4; Ea = 67.5 ± 0.7 kcal/mol

CCC(C)(Br)[C:1](N)([NH2:2])[CH2:3][SiH3] → CCC(C)(Br)/[C:1](N)=[CH:3]/[SiH3].[NH3:2] (loss of ammonia): broken C1-N2, C3-H4; formed N2-H4; Ea = 69.1 ± 0.7 kcal/mol

CCC(C)(Br)[C:1](N)([NH2:2])[CH2:3][SiH3] → CCC(C)(Br)[C:1](N)=[NH:2].[SiH3][CH3:3] (fragmentation): broken C1-C3, N2-H4; formed C3-H4; Ea = 71.2 ± 0.7 kcal/mol

C/C=N\O[CH:1](NC)[Br:2] → C/C=N\O/[CH:1]=[NH+]/C.[Br-:2] (dissociation): broken C1-Br2; Ea = 10.7 ± 0.6 kcal/mol

C/C=N\[O:1][CH:2](Br)[NH:3]C → C/C=N\[OH:1].C/[N:3]=[CH:2]\Br (fragmentation): broken O1-C2, N3-H4; formed O1-H4; Ea = 53.0 ± 0.6 kcal/mol

C/[CH:1]=N\[O:2][CH:3](Br)[NH:4]C → C/[N:4]=[CH:3]/Br.C[CH2:1]N=[O:2] (fragmentation): broken O2-C3, N4-H5; formed C1-H5; Ea = 60.2 ± 0.6 kcal/mol

CO[C@H:1]1[C:2](=N)[CH2:3][C@@:4]1(S)CC=N → CO[CH:1]=[C:2]=N.N=CC[C:4](S)=[CH2:3] (retro-[2+2] cycloaddition): broken C1-C4, C2-C3; Ea = 55.7 ± 0.8 kcal/mol

N=CC[C@]1(S)CC(=[NH:4])[C@@H:3]1[O:2][CH3:1] → N=CCC1(S)CC([NH2:4])=[CH:3]1.[CH2:1]=[O:2] (loss of formaldehyde): broken C1-H5, O2-C3; formed N4-H5; Ea = 61.0 ± 0.8 kcal/mol

CO[C@H:1]1C(=N)C[C@:2]1(CC=N)[SH:3] → CO[CH2:1]C(=N)C[C:2](CC=N)=[S:3] (rearrangement): broken C1-C2, S3-H4; formed C1-H4; Ea = 69.0 ± 0.8 kcal/mol

CO[C@H]1C(=N)[CH2:1][C@:2]1(CC=N)[SH:3] → COC(C(=N)[CH3:1])[C:2](CC=N)=[S:3] (rearrangement): broken C1-C2, S3-H4; formed C1-H4; Ea = 71.3 ± 0.8 kcal/mol

CO[C@@H]1[C@](S)(CC=N)[CH2:3][C:1]1=[NH:2] → CO[C@H]([C@](S)(CC=N)[CH3:3])[C:1]#[N:2] (rearrangement): broken C1-C3, N2-H4; formed C3-H4; Ea = 85.3 ± 0.8 kcal/mol

CO[C@@H]1[C@](S)(CC=[NH:3])[CH2:2][C:1]1=N → CO[C@@H]1[C@@](S)([CH3:2])CC=[N:3][C:1]1=N (rearrangement): broken C1-C2, N3-H4; formed C1-N3, C2-H4; Ea = 86.2 ± 0.8 kcal/mol

CC(F)O[C:1](C)([CH3:2])[Cl:3] → CC(F)O[C:1](C)=[CH2:2].[ClH:3] (loss of hydrogen chloride): broken C1-Cl3, C2-H4; formed Cl3-H4; Ea = 38.6 ± 0.6 kcal/mol

CC(C)(Cl)O[CH:2]([CH3:1])[F:3] → CC(C)(Cl)O[CH:2]=[CH2:1].[FH:3] (loss of hydrogen fluoride): broken C1-H4, C2-F3; formed F3-H4; Ea = 56.6 ± 0.6 kcal/mol

CC(F)O[C:1](C)([CH3:2])[Cl:3] → C[C@H](F)O[C@@H:1](C)[CH2:2][Cl:3] (rearrangement): broken C1-Cl3, C2-H4; formed C1-H4, C2-Cl3; Ea = 70.5 ± 0.6 kcal/mol

CC(C)(Cl)[O:3][CH:2](F)[CH3:1] → CC(C)(Cl)[OH:3].F[CH:2]=[CH2:1] (fragmentation): broken C1-H4, C2-O3; formed O3-H4; Ea = 72.6 ± 0.6 kcal/mol

C[CH:1]([F:2])[O:3][C:4](C)(C)Cl → C[C:4](C)(Cl)[F:2].C[CH:1]=[O:3] (loss of acetaldehyde): broken C1-F2, O3-C4; formed F2-C4; Ea = 83.4 ± 0.6 kcal/mol

CC(/C=[CH:4]/Cl)=[CH2:3].C[Si@@H:1]1[C@@H](F)[NH:2]1 → CC1=C[C@@H:4](Cl)[NH:2][C@H](F)[Si@@H:1](C)[CH2:3]1 (two become one): broken Si1-N2; formed Si1-C3, N2-C4; Ea = 35.2 ± 0.8 kcal/mol

CC(/C=[CH:3]/Cl)=[CH2:2].C[Si@H:1]1N[C@@H]1F → CC(=C[C@@H:3](Cl)[Si@:1]1(C)N[C@@H]1F)[CH3:2] (addition): broken Si1-H4; formed Si1-C3, H4-C2; Ea = 45.6 ± 0.8 kcal/mol

C[C:3](/C=C/Cl)=[CH2:2].C[Si@@H]1[C@@H](F)[NH:1]1 → C[Si@@H]1[C@@H](F)[N:1]1[C:3](C)(/C=C/Cl)[CH3:2] (addition): broken N1-H4; formed N1-C3, H4-C2; Ea = 57.5 ± 0.8 kcal/mol

C[C:3](/C=C/Cl)=[CH2:2].C[Si@@H]1[C@@H](F)[NH:1]1 → C[Si@@H]1[C@@H](F)[N:1]1[CH2:2][C@H:3](C)/C=C/Cl (addition): broken N1-H4; formed N1-C2, H4-C3; Ea = 58.9 ± 0.8 kcal/mol

C=C(C)/[CH:2]=[CH:3]/Cl.C[Si@@H]1[C@@H](F)[NH:1]1 → C=C(C)[C@@H:2]([N:1]1[C@H](F)[Si@H]1C)[CH2:3]Cl (addition): broken N1-H4; formed N1-C2, H4-C3; Ea = 64.6 ± 0.8 kcal/mol

C#[C:2][CH:1](/C=C/[O-])CC#N → C#[C-:2].N#CC/[CH:1]=C\C=O (dissociation): broken C1-C2; Ea = 33.7 ± 0.6 kcal/mol

N#C[CH2:3]C(C#[CH:2])/[CH:1]=C/[O-] → N#C[C@@H:3]1[C@@H]([C-]=[CH2:2])[C@H:1]1C=O (rearrangement): broken C3-H4; formed C1-C3, C2-H4; Ea = 70.4 ± 2.1 kcal/mol

C#CC(/C=[CH:1]/[O-])[CH2:2][C:3]#[N:4] → C#CC1C=[C:1]([O-])[N:4]=[CH:3][CH2:2]1 (rearrangement): broken C1-H5, C2-H6; formed C1-N4, H5-C2, C3-H6; Ea = 91.2 ± 0.6 kcal/mol

CO[C:1]1=C(C)[CH:2]1[C:3](C)=[NH:4] → CO[CH:1]1C(C)=[CH:2]1.C[C:3]#[N:4] (fragmentation): broken C2-C3, N4-H5; formed C1-H5; Ea = 48.6 ± 0.7 kcal/mol

COC1=C(C)C1C([CH3:1])=[NH:2] → COC1=C(C)C1C(=[CH2:1])[NH2:2] ([1,3] hydrogen shift): broken C1-H3; formed N2-H3; Ea = 67.6 ± 0.6 kcal/mol

COC1=C([CH3:1])[CH:2]1[C:3](C)=N → COC1=[CH:2]C1=[CH2:1].C[CH:3]=N (fragmentation): broken C1-H4, C2-C3; formed C3-H4; Ea = 78.4 ± 0.6 kcal/mol

COC1=C(C)C1[C:1]([CH3:2])=[NH:3] → COC1=C(C)C1[C:1]#[N:3].[CH4:2] (loss of methane): broken C1-C2, N3-H4; formed C2-H4; Ea = 100.5 ± 0.7 kcal/mol

CNC(C=[CH2:1])=C1[CH2:2][CH2:3]1 → CNC1=C[CH2:1][CH2:3]C1=[CH2:2] ([1,5] shift of a group): broken C2-C3; formed C1-C3; Ea = 39.7 ± 0.6 kcal/mol

C=CC([NH:1]C)=[C:2]1C[CH2:3]1 → C=CC1=[C:2](C[CH3:3])[N:1]1C (rearrangement): broken N1-H4, C2-C3; formed N1-C2, C3-H4; Ea = 65.6 ± 0.6 kcal/mol

C=CC(N[CH3:1])=[C:2]1CC1 → C=C[C-]([NH+]=[CH2:1])[CH:2]1CC1 ([1,4] hydrogen shift): broken C1-H3; formed C2-H3; Ea = 70.1 ± 2.1 kcal/mol

CNC(C=[CH2:1])=C1C[CH2:2]1 → CN/C(=C\[CH3:1])C1=[CH:2]C1 ([1,5] hydrogen shift): broken C2-H3; formed C1-H3; Ea = 77.0 ± 0.7 kcal/mol

CO[C:1]1(N)O[O:2][O:3][C:4]1=O → CO[C:1](=[NH2+])O[O-:2].O=[C:4]=[O:3] (retro-[3+2] cycloaddition): broken C1-C4, O2-O3; Ea = 13.5 ± 0.6 kcal/mol

CO[C:1]1(N)[O:2][O:3]O[C:4]1=O → CO[C:1](N)=[O:2].O=[C:4]1O[O:3]1 (fragmentation): broken C1-C4, O2-O3; formed O3-C4; Ea = 32.9 ± 0.6 kcal/mol

CO[C:1]1([NH2:2])C(=O)O[O:4][O:3]1 → CO[C:1]1([O:3][NH2:2])C(=O)O[O:4]1 (rearrangement): broken C1-N2, O3-O4; formed C1-O4, N2-O3; Ea = 56.0 ± 0.6 kcal/mol

CC1CP(C)[O:1]1.C[BH:2]N1CC1 → CC1CP(C)[O+:1]1[BH-:2](C)N1CC1 (addition): formed O1-B2; Ea = 2.2 ± 0.8 kcal/mol

CN[C:1]1=C[N:2]1C → CN[C:1]/C=[N:2]\C (ring opening): broken C1-N2; Ea = 15.6 ± 0.4 kcal/mol

C[NH:1]C1=[CH:2][N:3]1C → C[NH+:1]1C([N-:3]C)=[CH:2]1 ([1,3] shift of a group): broken C2-N3; formed N1-C2; Ea = 22.6 ± 2.1 kcal/mol

CNC1=[CH:1][N:2]1[CH3:3] → CNC1=[N:2][CH2:3][CH2:1]1 (rearrangement): broken C1-N2, C3-H4; formed C1-C3, C1-H4; Ea = 24.1 ± 2.1 kcal/mol

C[N:3]1C(N[CH3:1])=[CH:2]1 → C/[N:3]=C1/N[CH2:1][CH2:2]1 (rearrangement): broken C1-H4, C2-N3; formed C1-C2, C2-H4; Ea = 25.5 ± 0.5 kcal/mol

N#C[C:1]12[O:2][P:3]1[S:4]2.SC1CC[NH:5]S1 → N#C[C:1](=[O:2])[P:3]([S-:4])[NH+:5]1CCC(S)S1 (two become one): broken C1-S4, O2-P3; formed P3-N5; Ea = 2.8 ± 0.8 kcal/mol

O1P2SC12[C:2]#[N:1].SC1CC[NH:3]S1 → S[C@H]1CC[N:3]([C:2]([C@]23OP2S3)=[NH:1])S1 (addition): broken N3-H4; formed N1-H4, C2-N3; Ea = 47.6 ± 0.8 kcal/mol